Easiest reactions found, calculated (gas phase, no zero-point energy; reactants and products apart; machine-learned potential)

reaction, barrier, reaction energy (kcal/mol)
COC(F)[SiH2]C>>COC[SiH](C)F  30.6 ± 0.4  -48.4 ± 0.4
COC(F)[SiH2]C>>CO/C=[SiH]/C.F  64.0 ± 0.4  35.0 ± 0.4
COC(F)[SiH2]C>>C=[O+][CH-][SiH2]C.F  64.5 ± 0.4  58.9 ± 0.4
COC(F)[SiH2]C>>CO[SiH2]C(C)F  70.4 ± 0.4  -23.8 ± 0.4
COC(F)[SiH2]C>>C[Si@H]1CO[C@@H]1F.[H][H]  84.2 ± 0.4  30.9 ± 0.4
C1=CC(Oc2ccccc2)CC1.FB(F)F>>FB(F)[C@H]1C[C@@H](F)C[C@@H]1Oc1ccccc1  50.5 ± 1.1  15.8 ± 1.1
CO[C@](O)(C(C)=S)[C@@H](C)O>>CC(=S)C(=O)C(C)O.CO  43.3 ± 0.7  13.2 ± 0.7
CO[C@](O)(C(C)=S)[C@@H](C)O>>CO[C@]1([C@@H](C)O)O[C@@]1(C)S  47.4 ± 0.7  15.2 ± 0.7
CO[C@](O)(C(C)=S)[C@@H](C)O>>C=CC(O)(OC)C(C)=S.O  79.5 ± 0.7  17.0 ± 0.7
CO[C@](O)(C(C)=S)[C@@H](C)O>>CCO.COC(=O)C(C)=S  90.2 ± 0.7  6.5 ± 0.7
CCC#CO.ClC1(CBr)CN1>>CCC=C=O.ClC1(CBr)CN1  11.0 ± 0.8  -29.6 ± 0.8
CCC#CO.ClC1(CBr)CN1>>CC/C(Br)=C(\O)CC1(Cl)CN1  74.6 ± 2.1  -53.2 ± 0.8
C#N.CSC1C=CCC1>>CSC1=CC(C=N)CC1  39.4 ± 0.7  -12.5 ± 0.6
C#N.CSC1C=CCC1>>CS[C@H]1CC=C[C@H]1C=N  40.2 ± 0.6  -7.1 ± 0.6
C#N.CSC1C=CCC1>>C=NC1C=C(SC)CC1  43.0 ± 0.7  -5.6 ± 0.6
C#N.CSC1C=CCC1>>C=N[C@H]1C=CC[C@@H]1SC  44.6 ± 0.7  -1.4 ± 0.6
C#N.CSC1C=CCC1>>CS[C@H]1CC[C@@H]2N=C[C@@H]21  73.5 ± 0.6  -1.0 ± 0.6
C#N.CSC1C=CCC1>>CSC1(C=N)C=CCC1  84.7 ± 0.7  -10.2 ± 0.6
CCN(N)OC>>CCN=N.CO  37.0 ± 0.5  -12.5 ± 0.4
CCN(N)OC>>C/C=N/N.CO  45.5 ± 0.4  -17.5 ± 0.4
Fc1ccc(C2C=CCC2)cc1.O=CO>>OC(O)C1C=C(c2ccc(F)cc2)CC1  43.9 ± 1.1  -7.5 ± 1.1
Br.CC#CC1C=CCC1>>CC#C[C@H]1CCC[C@@H]1Br  29.5 ± 0.6  -21.1 ± 0.7
Br.CC#CC1C=CCC1>>CC#C[C@H]1CC[C@@H](Br)C1  29.9 ± 0.6  -20.2 ± 0.7
Br.CC#CC1C=CCC1>>C/C=C(/Br)C1C=CCC1  32.0 ± 0.6  -29.9 ± 0.6
Br.CC#CC1C=CCC1>>C/C(Br)=C1/[C@@H]2CCC[C@H]12  34.2 ± 0.7  -17.9 ± 0.6